Isomers by computed energy, kcal/mol (electronic energies, gas phase; best shapes found; machine-learned potential, ±0.5 kcal/mol)

C#C[C@@H]1C[C@H](C)C[C@@H]1C < C=C1[C@@H]2[C@H]1[C@H](C)C[C@@H]2C < C=C=CCC(C)CC=C
0, 1, 17